Computed reactions, easiest found (gas phase, no zero-point energy; products apart, ions in contact; closed-shell steps only; from a machine-learned potential)

reaction, reaction energy, barrier (kcal/mol)
C=C=NCNC(C)Br>>C=C=NC/[NH+]=C/C.[Br-]  7 ± 1  20 ± 1
C=C=NCNC(C)Br>>C=NC(C)Br.CC#N  -9 ± 1  30 ± 1
C=C=NCNC(C)Br>>C=CN=C.CC(=N)Br  9 ± 1  53 ± 1
C=C=NCNC(C)Br>>C#C[N-]C[NH2+]C(C)Br  51 ± 1  54 ± 1
C/C=C/CC(C)(OC)SC>>C/C=C/C=C(\C)OC.CS  17 ± 1  59 ± 1
C/C=C/CC(C)(OC)SC>>C=C(OC)SC.C=CCC  26 ± 1  65 ± 1
C/C=C/CC(C)(OC)SC>>CO[C@@]1(C)C[C@@H](C)[C@@H](C)S1  -19 ± 1  86 ± 2
C/C=C/CC(C)(OC)SC>>CC[C@@H]1CS[C@](C)(OC)C1  -18 ± 1  96 ± 1
CCC=C=CN=O>>CC/C=C1/C=NO1  -14 ± 1  27 ± 1
CCC=C=CN=O>>CC1C=C1/C=N\O  4 ± 1  47 ± 1
CCC=C=CN=O>>CCC=C=C=NO  -1 ± 1  59 ± 1
CCC=C=CN=O>>C#C/C=N\OCC  -4 ± 1  65 ± 1
CC(N)(CF)C(Cl)=C=O>>C/C(CF)=C(/Cl)C(N)=O  -26 ± 1  37 ± 1
CC(N)(CF)C(Cl)=C=O>>CC(=N)CF.OC#CCl  53 ± 1  49 ± 1
CC(N)(CF)C(Cl)=C=O>>C[C@@]1(CF)NC(=O)[C@H]1Cl  -20 ± 1  59 ± 1
CC(N)(CF)C(Cl)=C=O>>CC1(CF)NC(O)=C1Cl  9 ± 1  61 ± 1
CC(N)(CF)C(Cl)=C=O>>C/C(N)=C/F.OC#CCl  55 ± 1  62 ± 1
CC(N)(CF)C(Cl)=C=O>>C[C@@]1(CF)N[C@@]1(Cl)C=O  4 ± 1  62 ± 2
CC(N)(CF)C(Cl)=C=O>>CC(=N)C(Cl)=C=O.CF  16 ± 1  82 ± 2